Computed reactions and their energies (gas phase, electronic energies; products apart; from a machine-learned potential, ±0.7 kcal/mol)

product, reaction energy (kcal/mol)

From NCCNCCCC(O)S
NCCNCCCC=S.O	13.1
NCCNCCCC=O.S	12.2
CCCNCCN.OC=S	10.6
C=CNCCCC(O)S.N	8.7